Loss of ethane, calculated reaction energy (electronic energies, gas phase; products apart; closed-shell steps only; from a machine-learned potential)

reaction energy in kJ/mol
CC[C@@](C)(O)[C@@H](C)CO>>CC.CC(=O)C(C)CO  34 ± 2
CC/C(O)=C\PC>>CC.CPC=C=O  61 ± 2
CCC(=O)[C@@H]1O[C@]1(CC)NC>>CC.CC[C@]12O[C@H]1C(=O)N2C  96 ± 3
CCC(O)(SC)C(C)C>>CC.CSC(=O)C(C)C  4 ± 3
CCC(=O)[C@@H]1O[C@]1(CC)NC>>CC.CCC1(NC)OC1=C=O  212 ± 3
C/C=C(\C(C)=O)C(CC)NC>>C/C=C(/C=N/C)C(C)=O.CC  62 ± 3